Loss of hydrogen sulfide, calculated barrier and reaction energy (gas phase, no zero-point energy; products apart; closed-shell steps only; from a machine-learned potential)

(barrier, reaction energy; kcal/mol)
COC1(S)C=C1C → C=C1C=C1OC.S: 47.8 ± 0.5, +28.6 ± 0.5
CC1(S)COC=C1F → Cc1cocc1F.S: 49.3 ± 2.1, +1.6 ± 0.6
C[SiH](S)CCC(C)(C)O → C[SiH]1CCC(C)(C)O1.S: 31.2 ± 0.6, -1.3 ± 0.6
C=C(ON)/C(S)=N/N → C=C([C]N=N)ON.S: 56.0 ± 0.6, +44.9 ± 0.6
C/C(=C1\CP1)C(O)S → C/C(=C/O)C1=PC1.S: 41.5 ± 0.6, +12.2 ± 0.6
NC/N=C(\S)[OH+][BH2-]C(=O)CN=S → NCN=C=[O+][BH2-]C(=O)CN=S.S: 53.5 ± 2.2, +9.4 ± 2.2
SC(S)Br → S.S=CBr: 45.2 ± 0.3, +15.5 ± 0.3
CC[C@H](C)P(C)[C@H](O)CS → C=C(O)P(C)C(C)CC.S: 71.5 ± 0.7, +16.7 ± 0.7
CCC(C)C/C=C(/C)S → C=C=CCC(C)CC.S: 83.2 ± 0.7, +36.5 ± 0.6
C/C=C(\C)SC(C)CS → C=C(C)S/C(C)=C/C.S: 74.4 ± 0.7, +18.0 ± 0.6